Calculated reaction energies (gas phase, electronic energies; products apart; closed-shell steps only; machine-learned potential, ±0.03 eV)

Reactions of C=C[C@@H](C=O)C(=O)[C@@H](C)N
- C[C@H]1NCC[C@@H](C=O)C1=O: reaction energy -0.65 eV
Reactions of CC[SiH2]N(CS)C(F)C=S
- CC[SiH2]N1CS[C@@H](S)[C@@H]1F: reaction energy -0.93 eV
- CC[SiH2]SCNC(F)C=S: reaction energy -0.17 eV
- CC[SiH2]N1CSSCC1F: reaction energy -1.13 eV
Reactions of CO[C@@H](NN)[C@@H](C)O
- CC(O)/C=N/N.CO: reaction energy +0.44 eV
- C=CC(NN)OC.O: reaction energy +0.73 eV
Reactions of C=C(O)ONC(=C/F)/N=C\C
- C/C=N\C(=N)C(F)CC(=O)O: reaction energy -3.44 eV